Loss of water: 15 computed examples (electronic energies, gas phase; products apart; closed-shell steps only; from a machine-learned potential)

reaction energy in kcal/mol
- CC#CN(O)S → CC#CN=S.O: -16.4 ± 2.0
- CCC1=C(C)N(O)CC1 → CCC1=CCN=C1C.O: -30.7 ± 0.6
- CC/C(S)=C1\C\C1=C(/O)S → CC/C(S)=C1\CC1=C=S.O: 13.7 ± 0.7
- C=C(C(O)O)C(C)OC → C=C(C=O)C(C)OC.O: 7.5 ± 0.4
- O=C(CCO)C(=O)CC1CCC1 → C=CC(=O)C(=O)CC1CCC1.O: 13.3 ± 0.5
- O=C(COCO)NCO → C=NC(=O)COCO.O: 29.2 ± 0.6
- C[C@@H](N)[C@H](O)ON → C/C(N)=C\ON.O: 21.5 ± 0.5
- CCCC[C@@H](CN)[C@H](C)O → C=CC(CN)CCCC.O: 13.6 ± 0.7
- CCCC(O)(F)OCCCO → C=CCOC(O)(F)CCC.O: 14.2 ± 0.8
- C/C=N/SCCCO → C=CCS/N=C/C.O: 14.1 ± 0.6
- C=C(C(=O)C(C)O)N(N)C=O → C=CC(=O)C(=C)N(N)C=O.O: 15.6 ± 0.8
- O=C(F)N(O)/C=C(\Cl)CO → O.O=C(F)N=C=C(Cl)CO: -7.0 ± 0.7
- CC(=O)CC(=O)C(=O)CCC(=O)O → CC(=O)CC(=O)C(=O)CC=C=O.O: 39.1 ± 0.5
- C=C(O)P(C)CC → C#CP(C)CC.O: 24.0 ± 0.5
- COCC(=O)C(=O)CCC(=O)O → COCC(=O)C(=O)CC=C=O.O: 40.5 ± 0.5